Addition, calculated (gas phase, electronic energies; relative to separate molecules; machine-learned potential, ±0.7 kcal/mol)

reaction energy, barrier in kcal/mol
CC(=O)/C=C/C=O.[SiH4] | CC(=O)/C=C/CO[SiH3] | -39.5 | 38.5
BrC1=CCCN1.CC#CC(F)Cl | C=C=C([C@@H](F)Cl)[C@]1(Br)CCCN1 | -29.7 | 40.6
Br.Nc1ccc(/C=C\C=O)cc1 | Nc1ccc(C(Br)CC=O)cc1 | -17.0 | 25.2
C=CC=C.CCN | C=CCCNCC | -15.4 | 47.0
C[Si](C)(C)/C=C/C=O.[SiH4] | C[Si](C)(C)/C=C/CO[SiH3] | -38.5 | 36.3
F.O=C/C=C\c1ccc(F)cc1 | O/C=C\C(F)c1ccc(F)cc1 | -4.0 | 23.6